Easiest calculated reactions found for C=C=C[Si](C)(C)C, by partner (gas phase, no zero-point energy; reactants and products apart)

barrier and reaction energy in kcal/mol
hydrogen bromide → C=C(Br)C[Si](C)(C)C   29.2 ± 0.6   -28.7 ± 0.6
hydrogen chloride → C=C(Cl)C[Si](C)(C)C   35.1 ± 0.6   -27.5 ± 0.6
imidazole → C#CC(C1NC=CN1)[Si](C)(C)C   41.4 ± 0.8   13.7 ± 0.8
dimethylamine → C[NH+](C)C/[C-]=C\[Si](C)(C)C   44.1 ± 0.7   38.4 ± 0.7
hydrogen sulfide → C[Si](C)(C)/C=C/CS   40.2 ± 2.1   -28.4 ± 0.6
hydrogen cyanide → C[Si](C)(C)C#CCC=N   29.9 ± 0.6   -15.7 ± 0.6
vinyl alcohol → C=C(CC=O)C[Si](C)(C)C   24.0 ± 0.7   -41.0 ± 0.7
hydrogen fluoride → C=C=C.C[Si](C)(C)F   35.1 ± 0.6   -31.8 ± 0.6
formic acid → C=C(C[Si](C)(C)C)OC=O   30.0 ± 0.7   -23.4 ± 0.7
phosphine → C[Si](C)(C)/C=C\CP   37.8 ± 2.1   -31.7 ± 0.6